[1,4] hydrogen shift, calculated barrier and reaction energy (gas phase, electronic energies; closed-shell steps only; machine-learned potential)

barrier, reaction energy in eV
C=C=C(C)OC(N=S)OC | C=C/C(C)=[O+]\C(=N/[S-])OC | 1.38 ± 0.09 | -0.49 ± 0.09
COC(=C=NN)NCON | COC(=C\[N-]N)/[NH+]=C\ON | 1.57 ± 0.03 | +0.65 ± 0.03
C=N/C(C)=N/N(C)CC | C=NC(=C)[N-][NH+](C)CC | 1.75 ± 0.03 | +1.39 ± 0.03
C=C/C(=C\Br)SN | C=C[C-](CBr)[S+]=N | 3.12 ± 0.09 | +0.55 ± 0.02
BC1C2[SH+][B-]2(C)C(=C)N1C | BC1C2S[B-]2(C)C(C)=[N+]1C | 1.22 ± 0.03 | -0.75 ± 0.03
C/C(Cl)=C(\[SiH3])C=N | C/C(Cl)=C(\[SiH2-])C=[NH2+] | 2.99 ± 0.09 | +1.78 ± 0.02
C/C([O-])=C\C(=O)CC1CCC1 | CC(=O)CC(=O)C[C-]1CCC1 | 2.55 ± 0.02 | +2.34 ± 0.02
CCC(N)C#CN(C)N | CCC(N)/C=[C-]/[N+](C)=N | 2.53 ± 0.03 | +0.53 ± 0.03
C=C(CN)C(=C)NC | C=[NH+][C-](C)C(=C)CN | 2.31 ± 0.02 | +0.83 ± 0.02
N=C1C(N)=[NH+]O/C1=N/[O-] | N=c1[nH]oc(N=O)c1N | 0.54 ± 0.03 | -0.70 ± 0.03
NC(/C=C/O)=C1\NCC1F | [NH-]/C(=C\CO)C1=[NH+]CC1F | 2.80 ± 0.04 | +1.64 ± 0.09
S=C=C=C1C[SiH2]S1 | [S+]#C/C=C1/C[SiH-]S1 | 2.42 ± 0.03 | +0.76 ± 0.02